Retro-[4+2] cycloaddition, calculated (electronic energies, gas phase; products apart; closed-shell steps only; ±0.6 kcal/mol)

barrier, reaction energy in kcal/mol
S=C1CNC=C=C1Cl>>C#CC(Cl)=C=S.C=N  48.1  25.1
NC1CC=CCS1>>C=CC=C.NC=S  45.8  24.8
CSC1=C[C@@]2(Cl)CC[C@]1(C)O2>>C=C.CSc1cc(Cl)oc1C  41.3  21.3
NCC1=NOC(F)=C(N)C1>>C=C(N)C(=O)F.N#CCN  8.5  -37.2
CC1(F)C=NOCO1>>C/C(F)=C/N=O.C=O  57.1  45.6
CCC1=C=CC(C)CS1>>C#CC(=S)CC.C=CC  45.2  24.3
CN/C=C1\OC=C(C)NC1C>>CC(=N)C=O.CC=C=CNC  71.4  34.5
CNC1=C=CCNS1>>C#CC(=S)NC.C=N  30.8  0.9
C1=NOC2=CC12>>C#N.O=C1C=C1  5.1  -46.8
OC1(CP)NC=NCO1>>C=NC=N.O=C(O)CP  35.3  14.7
O=C1CC2(CS2)N=C=N1>>C=C=O.N#C/N=C1\CS1  35.7  16.0
NC1=C=NCSC1>>C=C(N)C#N.C=S  12.1  -11.3